Calculated barriers (gas phase, no zero-point energy; relative to separate molecules; closed-shell steps only; machine-learned potential)

C=N[C@@](C)(O)[C@H]1CO1
1. C=NC(C)(O)CC=O; activation energy 60.0 ± 2.1 kcal/mol

---

C=C(C)C(C)(C(=C)C)P(C)F
1. C=C=C.CC(C)=C(C)P(C)F; activation energy 71.8 ± 0.8 kcal/mol
2. C=C1CC[C@@H](C)[C@@]1(C)P(C)F; activation energy 75.5 ± 2.1 kcal/mol

---

CN1CC=NC2=CNC21N
1. CN1CC=NC(C=N)=C1N; activation energy 14.4 ± 0.7 kcal/mol  (ring opening)
2. CN1C=CN=C2CNC21N; activation energy 55.7 ± 0.7 kcal/mol  ([1,5] hydrogen shift)
3. CN1C/C=N\C=C\NC1=N; activation energy 69.3 ± 0.7 kcal/mol

---

BC(C)/C(F)=C\CC(C)C
1. B[C@@H](C)[C@@H](F)C=C.C=CC; activation energy 64.5 ± 0.7 kcal/mol  (loss of propene)
2. B[C@@H](C)[C@H](F)C=C.C=CC; activation energy 64.5 ± 0.7 kcal/mol  (loss of propene)
3. B/C(C)=C(/F)C=C.CCC; activation energy 77.9 ± 0.7 kcal/mol

---

SC#C/N=N\C1=CCC1
1. S[C]C1=NN=C2CCC12; activation energy 24.3 ± 0.6 kcal/mol  (ring closure (ring of 5))
2. N#CCC/C=C(/S)C#N; activation energy 30.9 ± 0.7 kcal/mol

---

CCO[C@@H](SC#N)[C@H](O)N=O
1. CCO/C=C(/O)N=O.N=C=S; activation energy 41.0 ± 0.8 kcal/mol
2. CCO[C@@H](SC#N)[C@H]([O-])[NH+]=O; activation energy 44.6 ± 0.8 kcal/mol  ([1,3] hydrogen shift)
3. CCO[C@H]1SC(=N)O[C@@H]1N=O; activation energy 63.9 ± 0.8 kcal/mol
4. C=C.N#CS[C@H](O)[C@H](O)N=O; activation energy 71.0 ± 0.8 kcal/mol  (loss of ethylene)
5. CCO/C(=C\N=O)SC#N.O; activation energy 75.0 ± 0.8 kcal/mol  (loss of water)

---

O=C1CC=CC1.S=C1C2=CC12Br
1. O=C1C[C@@H]2[C@H](C1)[C@]21C=C(Br)C1=S; activation energy -1.7 ± 0.8 kcal/mol
2. O=C1C=C[C@@H](S[C@H]2C3=C[C@]32Br)C1; activation energy 23.5 ± 0.9 kcal/mol  (addition)

---

CCC(C=S)(CC(=O)O)NC
1. C=C(O)O.CC/C(C=S)=N/C; activation energy 45.0 ± 0.8 kcal/mol
2. C=C(O)O.CCC(=C=S)NC; activation energy 63.9 ± 0.8 kcal/mol
3. CCC(C=S)(C=C=O)NC.O; activation energy 79.6 ± 0.8 kcal/mol  (loss of water)